Isomers by computed energy, kcal/mol (gas phase, no zero-point energy; best shapes found; ±0.6 kcal/mol)

| isomer | energy |
|---|---|
| C[Si@@H]1NC[C@](C)(F)CO1 | 0.0 |
| C[Si@@H]1NC[C@@](C)(F)CO1 | 0.6 |
| CC1(F)CN[SiH2]COC1 | 51.0 |

---

| isomer | energy |
|---|---|
| CCC(C)(NC)SCl | 0.0 |
| CNSC(C)(C)CCl | 1.4 |
| CCC(C)(Cl)SNC | 2.7 |